Calculated reactions, lowest barriers found (gas phase, no zero-point energy; products apart; ±1.1 kcal/mol)

CC(=O)OC(O)/C=C\C(=O)OC(F)(F)F
- CC(=O)O.O=C/C=C\C(=O)OC(F)(F)F: Ea = 24.4 kcal/mol; reaction energy 12.7 kcal/mol
- CC(=O)O/C(O)=C\C=C=O.OC(F)(F)F: Ea = 58.7 kcal/mol; reaction energy 27.4 kcal/mol